Easiest reactions found, calculated (gas phase, no zero-point energy; relative to separate molecules)

C#CCCC=O.c1ccoc1

| product | reaction energy (kcal/mol) | barrier (kcal/mol) | kind |
|---|---|---|---|
| O=CCCC1=C[C@H]2C=C[C@@H]1O2 | -12.6 ± 0.4 | 27.9 ± 0.4 | [4+2] cycloaddition |
| O=CCC=C=CC1C=COC1 | -5.4 ± 0.5 | 44.1 ± 0.5 | addition |
| C#CC/C=C/OC1CC=CO1 | 5.0 ± 0.4 | 49.2 ± 0.5 | addition |
| C#CC[C@H](C=O)[C@@H]1C=CCO1 | -3.7 ± 0.5 | 56.9 ± 0.4 | addition |
| C#C[C@H](CC=O)[C@@H]1C=CCO1 | -4.4 ± 0.5 | 64.6 ± 0.5 | addition |

---

CC=O.c1ccoc1

| product | reaction energy (kcal/mol) | barrier (kcal/mol) | kind |
|---|---|---|---|
| C[C@H]1O[C@@H]2C=C[C@H]1O2 | 3.0 ± 0.3 | 26.7 ± 0.3 | [4+2] cycloaddition |
| C=COC1C=COC1 | 10.9 ± 0.3 | 47.0 ± 0.3 | addition |
| CC(=O)C1C=CCO1 | -8.6 ± 0.3 | 47.8 ± 0.3 | addition |
| C=COC1CC=CO1 | 5.5 ± 0.3 | 47.8 ± 0.3 | addition |
| O=CCC1C=CCO1 | -2.8 ± 0.3 | 60.3 ± 0.3 | addition |
| CC(=O)C1C=COC1 | -10.5 ± 0.3 | 63.2 ± 0.3 | addition |
| CC(O)c1ccoc1 | -14.8 ± 0.3 | 71.6 ± 0.3 | addition |

---

O=CCCF.c1ccoc1

| product | reaction energy (kcal/mol) | barrier (kcal/mol) | kind |
|---|---|---|---|
| FCC[C@H]1O[C@H]2C=C[C@@H]1O2 | 2.4 ± 0.7 | 25.1 ± 0.7 | [4+2] cycloaddition |
| FC/C=C\OC1C=COC1 | 10.4 ± 0.7 | 43.5 ± 0.7 | addition |
| FC/C=C/OC1C=COC1 | 8.9 ± 0.7 | 44.5 ± 0.7 | addition |
| FC/C=C/OC1CC=CO1 | 3.7 ± 0.7 | 45.0 ± 0.7 | addition |
| FC/C=C\OC1CC=CO1 | 4.5 ± 0.7 | 45.3 ± 0.7 | addition |
| O=C[C@H](CF)[C@@H]1C=CCO1 | -3.3 ± 0.7 | 56.8 ± 0.7 | addition |
| O=CC[C@H](F)[C@H]1C=CCO1 | -5.8 ± 0.7 | 66.0 ± 0.7 | addition |